Calculated reactions (gas phase, electronic energies; relative to separate molecules; closed-shell steps only)

reaction, barrier (kJ/mol)
CCOB1CC1C>>C=CCBOCC  142 ± 2
CCOB1CC1C>>CCCB1CCO1  201 ± 2
CCOB1CC1C>>C=C(C)BOCC  209 ± 2
CCOB1CC1C>>C/C=C/BOCC  225 ± 2
CCOB1CC1C>>C=C.CC1CB1O  284 ± 2
C=CC(S)S(C)=O>>C/C=C\S.C=S=O  161 ± 2
C=CC(S)S(C)=O>>C=C[C-](S)[S+](C)O  205 ± 2
C=CC(S)S(C)=O>>C=CC(S)[S+]([CH2-])O  214 ± 2
C=CC(S)S(C)=O>>CC1SC1S(C)=O  254 ± 2
C=CC(S)S(C)=O>>C[S+]1OCC[C-]1S  342 ± 2
C=CC(O)S(C)=O>>C=CC=O.CSO  55 ± 2
C=CC(O)S(C)=O>>C/C=C/O.C=S=O  172 ± 2
C=CC(O)S(C)=O>>C=CC(O)[S+]([CH2-])O  225 ± 2
C=CC(O)S(C)=O>>C=C[C-](O)[S+](C)O  227 ± 2
C#CC1(N)C=C1.NC1=COC1S>>C#C[C@@]1(N)C[C@H]1S[C@H]1OC=C1N  251 ± 4
CS[C@@H]1NC[C@H]1O>>CS.OC1C=NC1  230 ± 2
CS[C@@H]1NC[C@H]1O>>CSCNCC=O  240 ± 9
CS[C@@H]1NC[C@H]1O>>CS.OC1=CNC1  246 ± 2
CS[C@@H]1NC[C@H]1O>>CSC1=CCN1.O  316 ± 2
CS[C@@H]1NC[C@H]1O>>CSC1C=CN1.O  331 ± 2
CS[C@@H]1NC[C@H]1O>>CNC(C=O)SC  339 ± 2
C=CC(c1ccc(F)cc1)S(C)=O>>C=CC(c1ccc(F)cc1)[S+]([CH2-])O  216 ± 4
C=CC(c1ccc(F)cc1)S(C)=O>>C=C[C-](c1ccc(F)cc1)[S+](C)O  217 ± 4